Easiest reactions found, calculated (gas phase, electronic energies; relative to separate molecules; from a machine-learned potential, ±0.8 kcal/mol)

{
  "reactant": "CC1B(N)C1=O.COC12[CH-][S+]1O2",
  "reactions_kcal_mol": [
    {
      "product": "COC1=CSC(=O)C(C)B(N)O1",
      "reaction_energy": -140.2,
      "barrier": 13.4
    }
  ]
}